Isomers by computed energy, kcal/mol (gas phase, no zero-point energy; best shapes found)

isomer,energy
C/C=C1/CCC(=O)C1O,0.0
C=C1CCOC1C(C)=O,7.0 ± 0.4
C=CC(=C)C(O)C(C)=O,11.6 ± 0.4
C=C1O[C@H](C)C(=C)[C@@H]1O,16.2 ± 0.4
C=C1O[C@H](C)C(=C)[C@H]1O,16.6 ± 0.4
C=C[C@]1(C)CC(=O)[C@H]1O,18.6 ± 0.4
C=CC(=C)[C@H]1O[C@]1(C)O,28.6 ± 0.4
C[C@]12CC=C(CO1)[C@H]2O,62.0 ± 0.4
C[C@]12CC=C(CO1)[C@@H]2O,62.5 ± 0.4
C[C@]12CC(=CCO1)[C@@H]2O,70.5 ± 0.4

isomer,energy
FCn1nccn1,0.0
FCn1ccnn1,4.7 ± 0.5
FCC1C=NN=N1,27.5 ± 0.5
F[C@H]1N=NN2C[C@@H]12,45.0 ± 0.5

isomer,energy
[N-]=[N+]=NC(=O)CC(F)F,0.0
FC(F)Cc1nnno1,14.2 ± 0.6
[N-]=[N+]=N/C(O)=C\C(F)F,19.6 ± 0.6

isomer,energy
CC(=O)N=[N+]=[N-],0.0
Cc1nnno1,12.6 ± 0.4
C/N=N\N=C=O,18.8 ± 0.4
C=C(O)N=[N+]=[N-],21.4 ± 0.4

isomer,energy
C/C(=C\O)OC=O,0.0
C=COCOC=O,6.0 ± 0.3
C=C1OCOC1O,8.0 ± 0.3
C=C(C=O)OCO,12.1 ± 0.3
C[C@]12OCO[C@H]1O2,15.9 ± 0.3
OCC1=COCO1,18.6 ± 0.3

isomer,energy
C=NC(C)=C=O,0.0
C=[N+]=C=C(C)[O-],14.7 ± 0.4
C=NC1CC1=O,18.8 ± 0.4
CCN=C=C=O,20.5 ± 0.5
C=N[C]C(=C)O,27.1 ± 0.4